Isomers by computed energy, kJ/mol (gas phase, no zero-point energy; best shapes found; ±2 kJ/mol)

N/C=C/C=N/O < N=CC/C=N/O < N=C/C=C\NO < NC1C=CN1O < NC=C=CNO
0, 19, 46, 114, 140

CC1=CC=[N+]([BH2-]F)C1 < BN1CC(C)=CC1F < BN=C(F)CC(=C)C < B=NC(F)C=C(C)C
0, 80, 141, 146

CO/C=C/C(C)=C(\N)Cl < COC/C=C(\C)C(=N)Cl < CO[C@@H]1C[C@]1(C)C(=N)Cl < CO[C@@H]1C=C(C)[C@@]1(N)Cl
0, 6, 25, 39

CC(=N)C(C)C(C)C < C/C(N)=C(\C)C(C)C < C=C([NH3+])[C-](C)C(C)C
0, 18, 288